Computed reactions and their energies (gas phase, electronic energies; relative to separate molecules; products in contact; closed-shell steps only; ±0.8 kcal/mol)

Reactant: C1=CSC=NO1.CC(F)CC=O
Product: C[C@@H](F)CC(=O)[C@H]1CSC=NO1
Reaction energy: -30.0 kcal/mol

* * *

Reactant: C1=NSCC1.CSC(C)(O)Br
Product: C1=[NH+]SCC1.CSC(C)=O.[Br-]
Reaction energy: -11.3 kcal/mol